Reactions found by calculation (gas phase, no zero-point energy; products apart; closed-shell steps only)

C/C(=C\CN)[C:1]1([NH2:2])C[NH:3]1 → C/C(=C\CN)[C:1](C[NH2:3])=[NH:2] (rearrangement): broken C1–N3, N2–H4; formed N3–H4; ΔE = -67 ± 3 kJ/mol, activation energy 183 ± 9 kJ/mol

C/[C:1](C1([NH2:3])CN1)=[CH:2]\CN → C[C@:1]1([CH2:2]CN)[C@]2(CN2)[NH:3]1 (rearrangement): broken N3–H4; formed C1–N3, C2–H4; ΔE = 73 ± 3 kJ/mol, activation energy 315 ± 3 kJ/mol

C/[C:1](C1(N)CN1)=[CH:2]\C[NH2:3] → C[C@@H:1]([C@@]1(N)CN1)[C@H:2]1C[NH:3]1 (rearrangement): broken N3–H4; formed C1–H4, C2–N3; ΔE = 39 ± 3 kJ/mol, activation energy 333 ± 3 kJ/mol

C/C(=C\CN)[C:1]1([NH2:2])N[CH2:3]1 → C/C(=C\CN)[C:1](N[CH3:3])=[NH:2] (rearrangement): broken C1–C3, N2–H4; formed C3–H4; ΔE = -93 ± 3 kJ/mol, activation energy 354 ± 3 kJ/mol

C/[C:1](=C\CN)[C:2]1(N)C[NH:3]1 → C/[CH:1]=C\CN.N[C:2]1=[N:3]C1 (fragmentation): broken C1–C2, N3–H4; formed C1–H4; ΔE = 102 ± 3 kJ/mol, activation energy 425 ± 3 kJ/mol


CO[C@@H](CBr)[C@@H](N)C(O[CH3:2])=[CH2:1] → CO[C@@H](CBr)[C@@H](N)/C(=[O+]/[CH2-:2])[CH3:1] ([1,4] hydrogen shift): broken C2–H3; formed C1–H3; ΔE = 196 ± 3 kJ/mol, activation energy 260 ± 3 kJ/mol

C=[C:1]([C@H](N)[C@H](CBr)OC)[O:2][CH3:3] → C=[CH:1][C@H](N)[C@H](CBr)OC.[O:2]=[CH2:3] (loss of formaldehyde): broken C1–O2, C3–H4; formed C1–H4; ΔE = 73 ± 3 kJ/mol, activation energy 433 ± 3 kJ/mol